Calculated reactions, lowest barriers found (electronic energies, gas phase; relative to separate molecules; from a machine-learned potential, ±0.9 kcal/mol)

# C=CCC#CO.O=c1[nH]cc(O)o1
  C=CC/C=C(\O)C1NC(=O)OC1=O   ΔE = -72 kcal/mol, barrier 18 kcal/mol  (addition)